Easiest reactions found, calculated (electronic energies, gas phase; reactants and products apart; closed-shell steps only)

reaction, barrier, reaction energy (kJ/mol)
N[C@H](O)[C@H](N)C(=O)O>>NC=C(O)O.NC=O  170 ± 2  +110 ± 2
N[C@H](O)[C@H](N)C(=O)O>>N.NC(C=O)C(=O)O  180 ± 2  +55 ± 2
N[C@H](O)[C@H](N)C(=O)O>>N=CC(N)C(=O)O.O  260 ± 2  +77 ± 2
N[C@H](O)[C@H](N)C(=O)O>>N=CC(N)O.O.[C-]#[O+]  307 ± 2  +161 ± 2
CC#CN1N=C(N)NCS1>>CC=C=N/N=C(/N)NC=S  161 ± 3  -85 ± 3
CC#CN1N=C(N)NCS1>>C=S.CC#C/N=N/C(=N)N  169 ± 3  +113 ± 3
CC#CN1N=C(N)NCS1>>CC#CN1NC(=N)NCS1  212 ± 3  +51 ± 3
CC#CN1N=C(N)NCS1>>C=N/C(N)=N\N(S)C#CC  251 ± 3  +93 ± 3
C[C@H]1[C@H](C)N[C@@]2(S)CCO[C@H]12>>C[C@H]1[C@H](C)[NH2+][C@@]2([S-])CCO[C@H]12  124 ± 3  +76 ± 3
C[C@H]1[C@H](C)N[C@@]2(S)CCO[C@H]12>>C[C@@H]1COCCC(=S)N[C@H]1C  337 ± 3  -50 ± 3
C[C@H]1[C@H](C)N[C@@]2(S)CCO[C@H]12>>CCO[C@H]1C(S)=N[C@@H](C)[C@@H]1C  442 ± 3  -30 ± 3
C[C@H]1C(OC(=O)O)[C@@H]1C>>C[C@H]1C(O)[C@@H]1C.O=C=O  181 ± 2  0 ± 2
C[C@H]1C(OC(=O)O)[C@@H]1C>>CC1=CC1C.O=C(O)O  262 ± 2  +152 ± 2
C[C@H]1C(OC(=O)O)[C@@H]1C>>C=CC(C)COC(=O)O  289 ± 2  -25 ± 2
C[C@H]1C(OC(=O)O)[C@@H]1C>>C[C@@H]1[C@H]2CC(=O)O[C@@H]12.O  383 ± 2  +43 ± 2
C[C@@H]1O[C@@](C)(N)[C@@](C)(N)O1>>CC(=N)[C@](C)(N)O[C@@H](C)O  251 ± 3  +37 ± 3
C[C@@H]1O[C@@](C)(N)[C@@](C)(N)O1>>C.C[C@H]1OC(=N)[C@](C)(N)O1  381 ± 9  +47 ± 3
C=NSCC=S.CC#CC#CN>>C=NSCC1SC(C)=C=C=C1N  60 ± 4  -68 ± 4